Isomers by computed energy, kcal/mol (gas phase, no zero-point energy; best shapes found; ±0.8 kcal/mol)

isomer,energy
CC(=N)[C@H](C)[C@H]1CCNC1=O,0.0
CC1=C(C)C(CCN)C(=O)N1,3.1
C/C(N)=C(\C)C1CCNC1=O,3.1
CC(=N)/C(C)=C/CCNC=O,18.4
C=C(N)/C(C)=C/CCNC=O,23.2
CC(=N)/C(C)=C1/CCNC1O,24.7
C=C(C(C)=N)[C@H]1CCN[C@@H]1O,26.9
CC(=N)[C@]1(C)[C@H]2CCN[C@]21O,37.9

isomer,energy
C=C1SS[C@H](Cl)[C@@]1(C)Cl,0.0
CC(=S)C(C)(Cl)C(=S)Cl,14.2
C=C1S[C@](S)(Cl)[C@@]1(C)Cl,16.6
C[C@]1(Cl)C(=S)C[C@]1(S)Cl,18.0
C=C(S)C(C)(Cl)C(=S)Cl,19.3

isomer,energy
C=C(C)O[C@]1(N)CO[C@H](C)N1,0.0
C=CN[C@]1(N)COC[C@H](C)O1,5.2
C=CNC(N)(CO)OC(=C)C,13.7

isomer,energy
C=C/C(O)=C/CB([O-])O,0.0
C=CC(O)(C=C)B([O-])O,12.2
C=[C-]C(O)(C=C)B(O)O,53.1